Isomers by computed energy, kcal/mol (gas phase, no zero-point energy; best shapes found)

isomer,energy
C/N=C(\N=O)C(C)CC(N)=O,0
CN[C@]1(N=O)OC(=N)C[C@H]1C,5 ± 2
CN[C@@](O)(N=O)[C@H](C)CC#N,5 ± 2
C/N=C(\N=O)C(C)CC(=N)O,12 ± 2
C[NH2+]C1(N=O)OC(=N)C[C-]1C,61 ± 2

isomer,energy
C/C=C1/SCCC(C)C1=O,0
CC1CCCCC(=S)C1=O,2 ± 1
C=CC(C)C(=O)C(=S)CC,19 ± 1
C=C[C@H](C)[C@]1(O)S/C1=C/C,35 ± 1
C=C/C(C)=C(/[O-])C(=[SH+])CC,57 ± 2